Lowest calculated barriers found (gas phase, electronic energies; relative to separate molecules; ±1.1 kcal/mol)

Start: Cl.Nc1ccc(C2=CC(=O)NC2=O)cc1
- Nc1ccc(C2(Cl)CC(=O)NC2=O)cc1: activation energy 29.9 kcal/mol, reaction energy -9.6 kcal/mol